Computed reactions, easiest found (electronic energies, gas phase; reactants and products apart; closed-shell steps only; from a machine-learned potential)

# BN(C)C1(CCl)CS1
- C[N+]1=C(CCl)CS[BH2-]1: energy change -7.7 ± 0.6 kcal/mol   barrier 21.2 ± 0.6 kcal/mol
- BSC/C(CCl)=N\C: energy change 10.7 ± 0.6 kcal/mol   barrier 33.6 ± 0.6 kcal/mol
- BN(C)/C(=C\S)CCl: energy change 3.3 ± 0.6 kcal/mol   barrier 53.2 ± 0.6 kcal/mol
- BN(C)/C(=C\Cl)CS: energy change 5.4 ± 0.6 kcal/mol   barrier 53.2 ± 0.6 kcal/mol
- BN(C)/C(=C/Cl)CS: energy change 4.0 ± 0.6 kcal/mol   barrier 56.8 ± 0.6 kcal/mol
- B=NC.C=C(S)CCl: energy change 22.0 ± 0.6 kcal/mol   barrier 72.0 ± 0.6 kcal/mol

# CC[C@H]1C[C@](C)(N)CC=N1
- C=C(C)N.C=C/N=C/CC: energy change 37.8 ± 0.7 kcal/mol   barrier 61.3 ± 0.7 kcal/mol
- C=CNC(/C=C(/C)N)CC: energy change 18.1 ± 0.7 kcal/mol   barrier 83.3 ± 0.7 kcal/mol
- C.CCC1CC(=N)CC=N1: energy change 14.7 ± 0.7 kcal/mol   barrier 87.5 ± 2.1 kcal/mol
- C/C=N\C(CC)CC(C)=N: energy change 13.6 ± 0.7 kcal/mol   barrier 101.1 ± 0.7 kcal/mol
- CCC(C)/N=C\CC(C)=N: energy change 15.3 ± 0.7 kcal/mol   barrier 102.4 ± 0.7 kcal/mol

# N=C=C=CO.OCNCS
- N=C=[C-]C(O)[NH+](CO)CS: energy change 17.2 ± 0.7 kcal/mol   barrier 20.2 ± 0.7 kcal/mol

# C=C(N)[C@]1(O)SC[C@H]1O
- C=C(N)C(=O)C(O)CS: energy change -7.8 ± 0.6 kcal/mol   barrier 36.3 ± 0.6 kcal/mol